Loss of carbon dioxide, calculated (gas phase, electronic energies; products apart; closed-shell steps only; ±3 kJ/mol)

(barrier, reaction energy; kJ/mol)
- C=NN(OC=O)C(=C)CC → C=N/N=C(/C)CC.O=C=O: 105, -257
- C=NN(OC=O)C(=C)CC → C=N/N=C(\C)CC.O=C=O: 122, -257
- C=NN(OC=O)C(=C)CC → C=C(CC)/N=N/C.O=C=O: 144, -224
- O=c1occ(CF)o1 → O=C=CCF.O=C=O: 253, -26
- C=C(CN(C)C)C(=O)O → C=CCN(C)C.O=C=O: 297, -13